Partners for OB(O)/C=C/CCl: lowest computed barriers found (electronic energies, gas phase; relative to the pair in contact; products in contact; from a machine-learned potential, ±0.03 eV)

| partner | products | barrier (eV) | reaction energy (eV) |
|---|---|---|---|
| protonated formaldehyde | OB(O)C(C=[OH+])CCCl | 0.32 | -1.35 |
| bromide | OB(O)/C=C/CBr.[Cl-] | 0.99 | 0.23 |
| methaniminium | [NH3+]CC(/C=C/Cl)B(O)O | 0.93 | -0.79 |
| acetylium | CC(=[OH+])OB(O)/C=C/CCl | 1.50 | -0.80 |
| tert-butyl cation | CC(C)(C)C(Cl)[CH+]CB(O)O | 1.90 | -0.40 |